Dissociation, calculated barrier and reaction energy (electronic energies, gas phase; products in contact; from a machine-learned potential, ±0.03 eV)

barrier, reaction energy in eV
N#C[CH-]CSOO>>C=CC#N.OO[S-]  0.15  0.11
C=NC1(Cl)NCCC/C1=N\O>>C=NC1=[NH+]CCC/C1=N\O.[Cl-]  0.37  0.02
CC(C)C(N)(Cl)CN>>CC(C)C(=[NH2+])CN.[Cl-]  0.84  0.45
O=C1CCC(OC(F)(F)F)N1>>O=C1CCC=[NH+]1.[O-]C(F)(F)F  1.56  1.53